Calculated start, saddle point and product (gas phase, electronic energies; machine-learned potential, ±0.6 kcal/mol)

N=C1CCN=C1C=O → N=C1[C]NCC1.[C-]#[O+] (loss of carbon monoxide)

Start (Å)
N -0.1 -1.9 -1.0
C 0.1 -0.8 -0.3
C 1.4 -0.3 0.3
C 1.0 1.1 0.7
N -0.4 1.3 0.5
C -0.9 0.2 -0.1
C -2.4 0.2 -0.4
O -2.9 -0.7 -0.9
H 0.7 -2.4 -1.1
H 1.7 -0.9 1.1
H 2.2 -0.3 -0.4
H 1.2 1.3 1.8
H 1.5 1.9 0.1
H -2.9 1.1 -0.1

Saddle point (Å), 62.6 kcal/mol above the start
N 0.3 -2.1 -1.0
C 0.3 -1.0 -0.4
C 1.4 -0.3 0.3
C 0.8 1.1 0.6
N -0.6 0.9 0.3
C -0.9 -0.2 -0.3
C -2.8 0.6 -0.3
O -3.8 0.1 -0.7
H 1.2 -2.6 -1.0
H 1.7 -0.9 1.2
H 2.3 -0.2 -0.4
H 0.9 1.3 1.7
H 1.2 1.9 0.1
H -1.8 1.4 0.3

Product (Å), 31.8 kcal/mol from the start
N 0.5 -2.3 -1.0
C 0.4 -1.2 -0.4
C 1.5 -0.3 0.3
C 0.8 1.0 0.6
N -0.6 0.7 0.2
C -0.9 -0.4 -0.4
C -3.6 1.2 -0.2
O -4.5 0.7 -0.6
H 1.5 -2.6 -1.0
H 1.8 -0.9 1.2
H 2.4 -0.2 -0.4
H 0.9 1.2 1.7
H 1.2 1.8 0.0
H -1.3 1.4 0.4

Bond lengths, start to saddle to product (Å; atoms in order): C6–C7 1.49, 1.99, 3.16; C7–H14 1.10, 1.41, 2.42; N5–H14 2.51, 1.30, 1.01


O=NN1S[C@H]2CO[C@]1(Cl)N2 → O=NNSC1COC(Cl)=N1

Start (Å)
O 1.5 2.4 0.9
N 0.3 2.3 0.9
N -0.2 0.9 1.1
S -1.8 0.7 0.4
C -1.0 -0.7 -0.5
C -0.0 -0.3 -1.5
O 1.1 0.1 -0.7
C 0.7 -0.2 0.6
Cl 2.0 -0.5 1.7
N -0.1 -1.3 0.5
H -1.8 -1.4 -0.9
H -0.3 0.6 -2.0
H 0.3 -1.0 -2.2
H -0.6 -1.6 1.4

Saddle point (Å), 22.7 kcal/mol above the start
O 0.8 2.1 1.7
N -0.2 1.9 0.9
N -1.1 1.1 1.5
S -2.1 0.5 0.2
C -0.9 -0.7 -0.5
C 0.0 -0.1 -1.6
O 1.4 -0.5 -1.1
C 1.3 -0.8 0.2
Cl 2.6 -0.9 1.1
N 0.0 -1.0 0.6
H -1.4 -1.6 -0.8
H 0.0 1.0 -1.6
H -0.1 -0.5 -2.5
H -0.2 -0.6 1.5

Product (Å), -14.6 kcal/mol from the start
O 0.5 2.8 1.4
N -0.4 2.2 0.7
N -0.9 1.1 1.2
S -2.0 0.2 0.4
C -0.8 -0.9 -0.5
C 0.2 -0.1 -1.5
O 1.4 -0.3 -0.8
C 1.2 -1.2 0.2
Cl 2.6 -1.6 1.1
N 0.0 -1.6 0.4
H -1.5 -1.6 -1.1
H -0.1 0.9 -1.5
H 0.2 -0.6 -2.4
H -0.5 0.8 2.1

Changing bonds at start, saddle and product (Å; atoms numbered as listed): N3–C8 1.51, 3.26, 3.26; N10–H14 1.01, 1.04, 3.05; N3–H14 2.55, 1.88, 1.02